Loss of hydrogen chloride, calculated (electronic energies, gas phase; relative to the pair in contact; products in contact; closed-shell steps only; ±0.5 kcal/mol)

barrier, reaction energy in kcal/mol
O=C=NCCCl.[Br-]>>C=CN=C=O.Cl.[Br-]  46.6  4.6
O=C=NCCO.[Cl-]>>C=CO.Cl.N#C[O-]  66.4  18.0
O=C=NCS.[Cl-]>>C=S.Cl.N#C[O-]  37.5  33.3
NCCN=C=O.[Cl-]>>C=CN.Cl.N#C[O-]  47.6  19.3